Calculated reactions, lowest barriers found (gas phase, electronic energies; products apart; closed-shell steps only)

# C=C(C)C(=C=S)C(N)OC

| product | reaction energy (kcal/mol) | barrier (kcal/mol) |
|---|---|---|
| C=C(C)/C(C=S)=C\N.C=O | 2 ± 1 | 46 ± 1 |
| C=C(C)C(=C=S)C=N.CO | 16 ± 1 | 57 ± 1 |
| COC1NC(=S)C1=C(C)C | -12 ± 1 | 74 ± 1 |

* * *

# CO/[N+](C)=C1/[BH2-]O1

| product | reaction energy (kcal/mol) | barrier (kcal/mol) |
|---|---|---|
| BN(C)OC.[C-]#[O+] | -20 ± 1 | 17 ± 1 |
| CON(C)C1BO1 | -4 ± 1 | 51 ± 1 |
| B/C(O)=N\C.C=O | -7 ± 1 | 55 ± 1 |
| B=C(O)N(C)OC | 47 ± 1 | 79 ± 2 |

* * *

# CCC1CNC/C1=C(/C)CO

| product | reaction energy (kcal/mol) | barrier (kcal/mol) |
|---|---|---|
| CC[C@@H]1CNC[C@H]1[C@]1(C)CO1 | 9 ± 1 | 70 ± 1 |
| C=NC/C(=C\CC)C(C)CO | 11 ± 1 | 75 ± 2 |
| C=C([C@@H](C)CO)[C@@H](C=N)CC | 7 ± 1 | 78 ± 2 |